Isomers, calculated energies in kcal/mol (gas phase, no zero-point energy; best shapes found; ±0.5 kcal/mol)

| isomer | energy |
|---|---|
| CCC(=O)C(O)C(C)(C)CC | 0.0 |
| CCC(=O)C(OC)C(C)(C)C | 10.0 |
| C/C=C(\O)C(OC)C(C)(C)C | 17.1 |

| isomer | energy |
|---|---|
| Cc1p[nH]cc1Cl | 0.0 |
| Cc1[pH]ncc1Cl | 19.1 |
| CC1P=NC=C1Cl | 25.8 |
| C=C1PNC=C1Cl | 27.8 |